Loss of water, calculated (gas phase, no zero-point energy; products apart, ions in contact; closed-shell steps only; from a machine-learned potential)

(barrier, reaction energy; kcal/mol)
- C=CC/C(O)=C/C(O)O → C=CCC(=O)/C=C/O.O: 28.5 ± 0.4, +8.1 ± 0.4
- OBCCO → B1CCO1.O: 36.5 ± 0.4, +26.2 ± 0.3
- C=CN1C[C@@H](C)N[C@@H]1O → C=CN1C=NC(C)C1.O: 42.1 ± 0.6, +5.0 ± 0.6
- CO/C(C)=C(/[C@H](N)O)[C@@H](C)F → CO/C(C)=C(/C=N)C(C)F.O: 48.7 ± 0.8, +7.9 ± 0.8
- N[C@@H](O)[C@@H](P)C[C@](N)(F)P → N=C[C@@H](P)C[C@](N)(F)P.O: 48.9 ± 0.7, +9.0 ± 0.7
- C=C([SiH2]C(O)=C=N)C(O)O → C=C(C=O)[SiH2]C(O)=C=N.O: 48.9 ± 0.7, +6.5 ± 0.7
- C/C(O)=C1\CCCC1(N)O → C/C(O)=C1\CCCC1=N.O: 52.0 ± 0.7, +3.2 ± 0.7
- CC1(O)CCOCN1 → CC1=NCOCC1.O: 53.5 ± 0.6, +11.9 ± 0.6
- C[C@@]1(O)OCC[C@@H]1CO → C=C1OCCC1CO.O: 54.4 ± 0.4, +21.8 ± 0.4
- O=NC(CB(O)O)C(=O)O → O.O=NC1CB(O)OC1=O: 55.0 ± 0.7, +11.0 ± 0.7
- NCCOP(=O)([O-])O → O.O=P1([O-])NCCO1: 60.9 ± 0.6, +8.3 ± 0.6
- CC(N)SSCNO → CC(N)SSC=N.O: 60.9 ± 0.6, -27.2 ± 0.6
- ON(COCl)C1CCCC1 → ClO/C=N/C1CCCC1.O: 62.2 ± 0.7, -29.9 ± 0.7
- C/C(CCO)=[NH+]\[BH2-]O → C=C/C(C)=[NH+]/[BH2-]O.O: 62.3 ± 0.6, +11.6 ± 0.6
- CC/N=C(CO)/C(C)=N\C → C=C(/N=C/C)/C(C)=N\C.O: 64.4 ± 0.7, +3.2 ± 0.7
- O=C(O)CBCC1CO1 → O.O=C=CBCC1CO1: 64.4 ± 0.6, +19.0 ± 0.6
- C#CCC(F)NO → C#CCC(=N)F.O: 66.9 ± 0.6, -29.7 ± 0.5
- CC(=O)OBCC(=O)O → CC(=O)OBC=C=O.O: 66.9 ± 0.6, +22.6 ± 0.6
- C=C(C)/N=C(\O)C1(O)CN1 → C=C(C)/N=C(\O)C1=NC1.O: 68.5 ± 0.7, +25.9 ± 0.7
- CP(C)CC(O)N=O → CP(C)/C=C/N=O.O: 69.7 ± 0.6, +15.9 ± 0.6
- C/C=C(\Cl)CCCO → C=CC/C(Cl)=C/C.O: 71.3 ± 0.6, +11.9 ± 0.6
- C=C=C(N)OC(C)(C)O → C=C=C(N)OC(=C)C.O: 72.5 ± 0.7, +21.8 ± 0.6
- COCC(CCCO)N=O → C=CCC(COC)N=O.O: 72.5 ± 0.7, +11.1 ± 0.7
- CC[C@@H](C)[C@@H](O)CO → C=C(O)C(C)CC.O: 77.5 ± 0.3, +6.2 ± 0.3
- BC(O)(CO)P1CC1 → B=C(CO)P1CC1.O: 84.4 ± 0.6, +23.4 ± 0.6